Easiest reactions found, calculated (gas phase, electronic energies; products apart; machine-learned potential, ±0.3 kcal/mol)

product, barrier, reaction energy (kcal/mol)

CC(CO)C(=O)C=O
C/C=C(\O)C=O.C=O	38.5	18.8  (loss of formaldehyde)
C[C@H]1CO[C@H](O)C1=O	38.9	-6.5
C[C@H]1CO[C@@H](O)C1=O	40.6	-7.0
C[C@H]1CO[C@]1(O)C=O	51.7	10.3
C[C@H]1CO[C@@]1(O)C=O	53.9	11.1
C/C(CO)=C(/O)C=O	56.8	1.3
C/C(CO)=C1/OC1O	62.8	32.8
C=O.CCC(=O)C=O	95.0	19.8  (loss of formaldehyde)